Reactions found by calculation (gas phase, no zero-point energy; products apart; from a machine-learned potential)

reactant: CC1=C(F)[S:1][C@H:2]2[O:3][C@@H:4]12
product: C/C(C(F)=[S:1])=[CH:4]/[CH:2]=[O:3]
bonds: broken S1–C2, O3–C4
barrier: 19.8 ± 0.6 kcal/mol
reaction energy: -11.8 ± 0.6 kcal/mol

reactant: CC1=C(F)S[C@H:1]2[O:2][C@@H:3]12
product: CC1=C(F)S[CH2:1][C:3]1=[O:2]
bonds: broken C1–O2, C3–H4; formed C1–H4
barrier: 46.3 ± 2.1 kcal/mol
reaction energy: -33.6 ± 0.6 kcal/mol


reactant: CN(/C(N)=[C:1](/C)C=S)[OH:2]
product: C/[N+](=C(\N)[CH:1](C)C=S)[O-:2]
bonds: broken O2–H3; formed C1–H3
barrier: 27.6 ± 0.6 kcal/mol
reaction energy: 8.0 ± 0.6 kcal/mol

reactant: C/C(C=[S:1])=C(\[NH2:2])[N:3](C)[OH:4]
product: Cc1c[s:1][n:3](C)c1=[NH:2].[OH2:4]
bonds: broken N2–H5, N3–O4; formed S1–N3, O4–H5
barrier: 28.5 ± 0.7 kcal/mol
reaction energy: -33.4 ± 0.6 kcal/mol

reactant: C/C(C=[S:1])=C(\N)[N:2](C)[OH:3]
product: CC(=C/[S:1][OH:3])/C(N)=[N:2]/C
bonds: broken N2–O3; formed S1–O3
barrier: 45.1 ± 0.7 kcal/mol
reaction energy: -28.3 ± 0.6 kcal/mol

reactant: C/C(C=[S:1])=C(\N)[N:2](C)[OH:3]
product: CC(=C/[S:1][OH:3])/C(N)=[N:2]\C
bonds: broken N2–O3; formed S1–O3
barrier: 49.3 ± 0.7 kcal/mol
reaction energy: -23.7 ± 0.6 kcal/mol

reactant: C/C(C=[S:1])=C(\N)[N:2](O)[CH3:3]
product: CC(=C/[S:1][CH3:3])/C(N)=[N:2]/O
bonds: broken N2–C3; formed S1–C3
barrier: 51.0 ± 0.6 kcal/mol
reaction energy: -12.6 ± 0.6 kcal/mol